Computed activation energies (gas phase, no zero-point energy; closed-shell steps only; from a machine-learned potential)

C#CC(C)(Cl)CCN

| product | barrier (kJ/mol) | kind |
|---|---|---|
| C#CC(=C)CCN.Cl | 217 ± 3 | loss of hydrogen chloride |
| C#C/C(C)=C/CN.Cl | 218 ± 2 | loss of hydrogen chloride |
| C=C=C(C)Cl.C=CN | 220 ± 2 |  |
| C=C1NCCC1(C)Cl | 308 ± 2 |  |
| C#CC(C)(C)Cl.C=N | 359 ± 9 |  |


CC(C)(CS)CCCl

| product | barrier (kJ/mol) | kind |
|---|---|---|
| C=CC(C)(C)CS.Cl | 256 ± 2 | loss of hydrogen chloride |
| C=S.CC(C)CCCl | 331 ± 2 |  |
| CC1(C)CCC1S.Cl | 349 ± 2 | loss of hydrogen chloride |
| CC(C)(S)CCCCl | 376 ± 2 |  |